Calculated reactions, lowest barriers found (electronic energies, gas phase; relative to the pair in contact; products in contact; from a machine-learned potential)

From C=CC(=O)CC(F)(F)F.C=C[O-]

| product | barrier (kJ/mol) | reaction energy (kJ/mol) | kind |
|---|---|---|---|
| C=C/C([O-])=C/C(F)(F)F.C=CO | 21 ± 4 | -6 ± 4 | hydrogen transfer between molecules |
| C=COC/C=C(\[O-])CC(F)(F)F | 45 ± 4 | -10 ± 4 | addition |
| C=C/C([O-])=C\C(F)(F)F.CC=O | 64 ± 4 | -44 ± 4 | hydrogen transfer between molecules |
| C=C=C([O-])CC(F)(F)F.C=CO | 78 ± 4 | 68 ± 4 | hydrogen transfer between molecules |
| C/C=C(\[O-])CC(F)(F)F.C=C=O | 88 ± 4 | -8 ± 4 | hydrogen transfer between molecules |
| C=C=C([O-])CC(F)(F)F.CC=O | 111 ± 4 | 71 ± 4 | hydrogen transfer between molecules |


From C=C[O-].CC(=O)/C=C/CO

| product | barrier (kJ/mol) | reaction energy (kJ/mol) | kind |
|---|---|---|---|
| C=COC(/C=C(/C)[O-])CO | 55 ± 2 | 10 ± 2 | addition |
| C/C([O-])=C/C=C\O.CC=O | 114 ± 2 | -11 ± 2 | hydrogen transfer between molecules |


From CC(=O)/C=C\Cl.CC(=O)[O-]

| product | barrier (kJ/mol) | reaction energy (kJ/mol) | kind |
|---|---|---|---|
| CC(=O)/C=C\OC(C)=O.[Cl-] | 45 ± 3 | -73 ± 3 | substitution at carbon |
| C=C([O-])OC(C)(O)/C=C\Cl | 148 ± 3 | 90 ± 3 | addition |